Computed reactions, easiest found (gas phase, electronic energies; products apart; machine-learned potential, ±2 kJ/mol)

reactant: CC(C)C(Cl)C[SiH3]
product: CC(C)=CC[SiH3].Cl
barrier: 202 kJ/mol
reaction energy: 71 kJ/mol

reactant: CC(C)C(Cl)C[SiH3]
product: CC(C)/C=C/[SiH3].Cl
barrier: 212 kJ/mol
reaction energy: 78 kJ/mol

reactant: CC(C)C(Cl)C[SiH3]
product: C[C@H](C[SiH3])[C@@H](C)Cl
barrier: 268 kJ/mol
reaction energy: 2 kJ/mol

reactant: CC(C)C(Cl)C[SiH3]
product: CC(C)CC([SiH3])Cl
barrier: 270 kJ/mol
reaction energy: 12 kJ/mol